Calculated reaction path (gas phase, no zero-point energy; ±0.6 kcal/mol)

O=[N+]([O-])[C@H]1[C@@H]2C[C@@H]21 → O=NOC1C=CC1

Reactant (Å):
C 0.6 -0.0 -0.9
C 1.3 -0.2 0.3
C 0.4 1.0 0.2
C -0.8 0.3 -0.4
N -1.5 -0.7 0.4
O -2.4 -1.3 -0.2
O -1.2 -0.9 1.6
H 0.9 0.1 -1.9
H 2.4 0.0 0.3
H 1.1 -1.0 1.0
H 0.7 2.0 0.2
H -1.4 0.9 -1.0

Transition state (Å), 39.9 kcal/mol above it:
C 0.7 0.0 -1.2
C 1.3 -0.3 0.1
C 0.3 0.8 0.3
C -0.6 0.5 -0.8
N -1.6 -0.7 0.7
O -2.5 -1.5 0.8
O -1.1 -0.1 1.7
H 1.1 0.1 -2.2
H 2.4 -0.0 0.2
H 1.0 -1.2 0.5
H 0.5 1.8 0.7
H -1.4 0.9 -1.2

Product (Å), at -13.6 kcal/mol:
C 0.7 0.1 -1.4
C 1.1 -0.3 -0.0
C -0.0 0.6 0.5
C -0.4 0.8 -1.0
N -1.5 -1.1 0.8
O -2.3 -1.6 1.6
O -1.0 0.1 1.4
H 1.1 -0.0 -2.4
H 2.1 0.0 0.3
H 1.0 -1.3 0.2
H 0.3 1.5 1.0
H -1.2 1.4 -1.5

Bond lengths, start to saddle to product (Å; atoms in order): C1–C3 1.51, 1.79, 2.07; C4–N5 1.50, 2.12, 2.89; C3–O7 2.88, 2.17, 1.43


CO[C@@]1(O)CN[C@@H](C)S1 → COC(=O)CNC(C)S

Reactant (Å):
C 1.2 -1.2 2.5
O 1.1 -0.0 1.7
C -0.1 0.0 0.9
O -1.3 0.0 1.7
C -0.0 1.3 0.2
N -1.0 1.2 -1.0
C -0.7 -0.0 -1.7
C 0.4 0.1 -2.7
S -0.2 -1.3 -0.4
H 2.1 -1.1 3.1
H 0.3 -1.3 3.2
H 1.2 -2.1 1.9
H -1.7 -0.8 1.5
H 1.0 1.5 -0.2
H -0.3 2.2 0.8
H -1.9 1.2 -0.6
H -1.6 -0.4 -2.1
H 1.3 0.5 -2.2
H 0.6 -0.8 -3.1
H 0.1 0.8 -3.5

Transition state (Å), 32.2 kcal/mol above it:
C 1.4 -0.8 2.8
O 1.3 0.1 1.7
C 0.1 0.2 1.1
O -1.0 -0.2 1.7
C 0.1 1.2 0.0
N -1.0 1.1 -0.9
C -1.0 -0.2 -1.6
C 0.0 -0.1 -2.8
S -0.5 -1.6 -0.6
H 1.7 -0.2 3.7
H 0.5 -1.4 3.0
H 2.2 -1.5 2.6
H -1.3 -0.9 0.9
H 1.1 1.2 -0.5
H 0.0 2.2 0.6
H -1.9 1.2 -0.4
H -2.0 -0.3 -2.0
H 1.0 0.1 -2.4
H -0.0 -1.0 -3.4
H -0.2 0.8 -3.4

Product (Å), at -7.8 kcal/mol:
C 1.4 -0.5 3.1
O 1.4 0.1 1.8
C 0.2 0.3 1.3
O -0.8 0.1 1.9
C 0.3 1.0 -0.0
N -0.9 1.0 -0.8
C -1.0 -0.1 -1.7
C -0.2 0.0 -2.9
S -0.7 -1.8 -1.0
H 0.9 0.1 3.8
H 0.9 -1.5 3.1
H 2.4 -0.6 3.4
H -1.5 -1.7 0.1
H 1.2 0.6 -0.6
H 0.6 2.1 0.2
H -1.7 1.0 -0.1
H -2.1 -0.2 -2.0
H 0.9 0.0 -2.6
H -0.3 -0.8 -3.6
H -0.4 1.0 -3.4

Bond lengths, start to saddle to product (Å; atoms in order): C3–S9 1.85, 2.54, 3.26; O4–H13 0.96, 1.13, 2.66; S9–H13 2.49, 1.76, 1.34


NC1=NOS1 → NC(=S)N=O (ring opening)

Reactant (Å):
N -0.1 -0.6 1.0
C 0.1 0.1 -0.1
N 0.3 -0.3 -1.3
O 0.6 1.1 -1.8
S 0.3 1.8 -0.3
H -1.0 -0.4 1.5
H -0.1 -1.6 0.8

Transition state (Å), 25.1 kcal/mol above it:
N -0.2 -0.6 0.9
C 0.1 0.2 -0.1
N 0.3 -0.3 -1.4
O 0.7 0.8 -2.0
S 0.1 1.9 -0.1
H -0.8 -0.3 1.7
H -0.1 -1.6 0.8

Product (Å), at -9.9 kcal/mol:
N -0.3 -0.6 0.8
C 0.0 0.4 -0.0
N 0.5 -0.3 -1.3
O 0.8 0.4 -2.2
S -0.0 2.0 0.2
H -0.6 -0.4 1.8
H -0.2 -1.5 0.5

Bond lengths, start to saddle to product (Å; atoms in order): O4–S5 1.70, 2.23, 2.94